Calculated relative energies of isomers, kcal/mol (electronic energies, gas phase; best shapes found; ±0.5 kcal/mol)

| isomer | energy |
|---|---|
| N=CC(N)=S | 0 |
| N=C1CNS1 | 30 |
| NC1=CNS1 | 37 |
| [NH2+]=C=CN[S-] | 60 |

| isomer | energy |
|---|---|
| C=CC(OC)=C1OCCO1 | 0 |
| COC1=CCC12OCCO2 | 3 |
| C/C=C(/OC)[C@@]12OC[C@@H]1O2 | 28 |

| isomer | energy |
|---|---|
| CC(=[NH2+])OC1(P)[BH2-]S1 | 0 |
| C=C(N)OC1(P)[BH2-][SH+]1 | 15 |
| C=C(N)OC(=P)[BH2-][SH2+] | 23 |

| isomer | energy |
|---|---|
| CCC(C)CNCC(=O)S | 0 |
| CCC(C)(CNC)C(O)=S | 1 |
| CC[C@@]1(C)CNC[C@@]1(O)S | 1 |
| C=NC[C@@](O)(S)[C@@H](C)CC | 12 |

| isomer | energy |
|---|---|
| CC(F)C(=N)CS | 0 |
| CC/N=C(\F)CS | 0 |
| CC(N)/C(F)=C/S | 6 |
| C[C@@H]1N[C@]1(F)CS | 15 |

| isomer | energy |
|---|---|
| C=CSC(=O)CC | 0 |
| C=C1OCC(C)S1 | 6 |
| COC1=CC(C)S1 | 25 |
| C=CSC(=C)OC | 31 |